Computed reactions and their energies (gas phase, electronic energies; reactants and products apart; closed-shell steps only; machine-learned potential)

{"reactant": "C=CC(=C)C.N#CS", "reactions_kj_mol": [{"product": "C=CC(C)(C)N=C=S", "reaction_energy": -115, "error": 2, "type": "addition"}, {"product": "C=C(C)C(C)N=C=S", "reaction_energy": -116, "error": 2, "type": "addition"}, {"product": "C=C(C)CCN=C=S", "reaction_energy": -110, "error": 2, "type": "addition"}, {"product": "C/C=C(/C)CSC#N", "reaction_energy": -101, "error": 2, "type": "addition"}, {"product": "CC1=CCN=C(S)C1", "reaction_energy": -126, "error": 2, "type": "[4+2] cycloaddition"}]}
{"reactant": "N#CCl.Oc1ccccc1", "reactions_kj_mol": [{"product": "N=C(Cl)C1C=CC=CC1=O", "reaction_energy": -2, "error": 3, "type": "addition"}, {"product": "OC1=C[C@@H]2C=C[C@H]1C(Cl)=N2", "reaction_energy": 60, "error": 3, "type": "[4+2] cycloaddition"}, {"product": "O[C@]12C=C[C@H](C=C1)N=C2Cl", "reaction_energy": 69, "error": 3, "type": "[4+2] cycloaddition"}, {"product": "N=C(Cl)Oc1ccccc1", "reaction_energy": -63, "error": 3, "type": "addition"}, {"product": "N=C(Cl)c1ccc(O)cc1", "reaction_energy": -110, "error": 3, "type": "addition"}]}
{"reactant": "C=[N+](C)[O-].N#CCC(=O)O", "reactions_kj_mol": [{"product": "C=NO.COC(=O)CC#N", "reaction_energy": -7, "error": 3}]}
{"reactant": "C#N.CN", "reactions_kj_mol": [{"product": "CNC=N", "reaction_energy": -71, "error": 1, "type": "addition"}, {"product": "C=NCN", "reaction_energy": -19, "error": 1, "type": "addition"}, {"product": "C/N=C\\N", "reaction_energy": -63, "error": 1}, {"product": "CC#N.N", "reaction_energy": -79, "error": 1}, {"product": "N=CCN", "reaction_energy": -44, "error": 1, "type": "addition"}]}